Computed reactions, easiest found (electronic energies, gas phase; products apart; closed-shell steps only; ±1.8 kJ/mol)

Reactant: C=NN(C)CF
Product: CN1CC=N1.F
Barrier: 261 kJ/mol
Reaction energy: 88 kJ/mol

Reactant: C=NN(C)CF
Product: C#N.CNCF
Barrier: 269 kJ/mol
Reaction energy: -49 kJ/mol